Isomers, calculated energies in kcal/mol (gas phase, electronic energies; best shapes found; from a machine-learned potential, ±0.6 kcal/mol)

CC1C=CC(Br)=CC1 < C=C1C(Br)=CCC1C < C=C[C@@H]1C[C@]1(Br)C=C < C=C[C@@H]1C[C@@]1(Br)C=C < C=C1[C@@H](C)[C@@H]2C[C@]12Br < C=C=C(Br)C/C=C/C < C=CC(C)CC#CBr ≈ C#C[C@@]1(Br)C[C@H]1CC
0, 1, 31, 32, 34, 35, 43, 43

---

CC1=C(S)CC1Br < C[C@@]12S[C@@H]1C[C@H]2Br < CC1=C(Br)CC1S < C=C1[C@H](S)C[C@H]1Br ≈ C[C@@]1(S)C=C[C@H]1Br
0, 1, 3, 6, 6